Addition, calculated (gas phase, no zero-point energy; relative to separate molecules; closed-shell steps only)

barrier, reaction energy in kJ/mol
COc1ccc(CC(=O)OC(C)=O)cc1.P>>COc1ccc(CC(O)(P)OC(C)=O)cc1  205 ± 5  -30 ± 5
C=CO.CC#CCF>>CC(=C=CF)CCO  146 ± 2  -84 ± 2
C=COC.CSCF>>COC(C)CSCF  374 ± 2  -91 ± 2
C=P.CC(=O)OC(=O)Cc1ccco1>>C=POC(Cc1ccco1)OC(C)=O  201 ± 4  -95 ± 4
C=CCNSC.OC1NC1=S>>CSNCCCN1C(=S)C1O  211 ± 3  -103 ± 3
CC(=O)OC(=O)CCCl.S>>CC(=O)OC(O)(S)CCCl  167 ± 3  -27 ± 3
CC(=O)NCF.Oc1ccccc1>>C[C@@](O)(NCF)[C@H]1C=CC=CC1=O  139 ± 4  78 ± 4
Br.CC(=O)OCF>>CC(O)(Br)OCF  83 ± 2  18 ± 2
C1=CCC=C1.COC(=O)CF>>COC(O)(CF)C1C=CC=C1  158 ± 3  -6 ± 3
C=CC(=C)C.CF>>C/C=C(/C)CCF  243 ± 9  -98 ± 2
FCc1ccc(Cl)cc1.c1c[nH]cn1>>FCC1=CC(c2c[nH]cn2)C(Cl)=CC1  265 ± 4  21 ± 4
C=CC(=C)C.FC[SiH3]>>CC(C)=CC[SiH2]CF  136 ± 2  -132 ± 2
CC(=O)OC(=O)CC(=O)O.NO>>CC(=O)OC(O)(CC(=O)O)NO  112 ± 4  -41 ± 4
C=CCCC(=O)OC(C)=O.O=CO>>CC(=O)OC(=O)CCC(C)OC=O  141 ± 2  -77 ± 2
C#[N+][O-].FCC(F)F>>O/N=C\C(F)(F)CF  225 ± 3  -128 ± 2